Isomers, calculated energies in kcal/mol (gas phase, no zero-point energy; best shapes found; from a machine-learned potential, ±0.5 kcal/mol)

C[Si](C)(C)NC(=S)NCF  0
C[Si](C)(C)N/C(S)=N\CF  16
C[Si](C)(C)/N=C(/S)NCF  17
C[Si](C)(C)[NH2+]/C([S-])=N/CF  28

O=CC1=CC=CCC=C1  0
O=CC1C=CC=CC=C1  6
O=C[C@H]1[C@@H]2C=CC=C[C@H]12  6
C1=C[C@H]2[C@H]3C=C[C@@H]1O[C@@H]23  17
C1=C[C@H]2[C@@H]3O[C@H]2C=C[C@H]13  28
O=C1[C@@H]2C=CCC=C[C@H]12  33
O=CC1C=C=CC=CC1  40